Computed reactions and barriers (electronic energies, gas phase; relative to the pair in contact; products in contact; machine-learned potential)

[NH3:3].[O-]/C=[CH:1]\C=[NH:2]>>[NH3:3].[O-]C=[C:1]=C[NH2:2]
broken C1-H4, H5-N3; formed N2-H5, H4-N3
barrier 200 ± 2 kJ/mol, ΔE 145 ± 2 kJ/mol

N=C/C=[CH:1]\[O-:2].[NH3:3]>>[NH-]/C=C/[CH:1]([OH:2])[NH2:3]
broken N3-H4; formed C1-N3, O2-H4
barrier 205 ± 2 kJ/mol, ΔE 97 ± 2 kJ/mol

CC#C[SiH2:1][Cl:2].C[C:3]#[O+:4]>>CC#C[SiH2:1]/[O+:4]=[C:3](/C)[Cl:2]
broken Si1-Cl2; formed Si1-O4, Cl2-C3
barrier 93 ± 2 kJ/mol, ΔE -19 ± 2 kJ/mol

C[C:2]#[O+:3].ClC[SiH2:1]Cl>>C/[CH:2]=[O+:3]/[SiH:1](Cl)CCl
broken Si1-H4; formed Si1-O3, H4-C2
barrier 57 ± 2 kJ/mol, ΔE -168 ± 2 kJ/mol

C[C:3]#[O+:4].ClC[SiH2:1][Cl:2]>>C/[C:3]([Cl:2])=[O+:4]/[SiH2:1]CCl
broken Si1-Cl2; formed Si1-O4, Cl2-C3
barrier 101 ± 2 kJ/mol, ΔE -24 ± 2 kJ/mol

C[C:3]#[O+:4].Cl[SiH2:1][CH2:2]Cl>>C/[C:3]([CH2:2]Cl)=[O+:4]/[SiH2:1]Cl
broken Si1-C2; formed Si1-O4, C2-C3
barrier 144 ± 2 kJ/mol, ΔE -131 ± 2 kJ/mol

C([CH3:1])#[O+:2].ClC[SiH2]Cl>>C(=[CH2:1])=[OH+:2].ClC[SiH2]Cl
broken C1-H3; formed O2-H3
barrier 176 ± 2 kJ/mol, ΔE 122 ± 2 kJ/mol

C[C:3]#[O+:4].N[SiH2:1][Cl:2]>>C/[C:3]([Cl:2])=[O+:4]/[SiH2:1]N
broken Si1-Cl2; formed Si1-O4, Cl2-C3
barrier 59 ± 2 kJ/mol, ΔE -35 ± 2 kJ/mol

C[C:3]#[O+:4].Fc1ccc([SiH2:1][Cl:2])cc1>>C/[C:3]([Cl:2])=[O+:4]/[SiH2:1]c1ccc(F)cc1
broken Si1-Cl2; formed Si1-O4, Cl2-C3
barrier 70 ± 4 kJ/mol, ΔE -33 ± 4 kJ/mol

C[C:3]#[O+:4].Cl[SiH2]c1c[cH:2]c(Cl)c[cH:1]1>>C[C:3]1=[O+:4][C@@H:1]2C=C(Cl)[C@H:2]1C=C2[SiH2]Cl
formed C1-O4, C2-C3
barrier 71 ± 4 kJ/mol, ΔE 52 ± 4 kJ/mol

C[C:3]#[O+:4].Cl[SiH2]Oc1c[cH:2]cc[cH:1]1>>C[C:3]1=[O+:4][C@H:1]2C=C[C@@H:2]1C=C2O[SiH2]Cl
formed C1-O4, C2-C3
barrier 84 ± 4 kJ/mol, ΔE 59 ± 4 kJ/mol

C[C:4]#[O+:5].O([SiH2:1][Cl:2])[CH3:3]>>C[C:4]1=[O+:5][SiH2:1]O[CH2:3]1.[ClH:2]
broken Si1-Cl2, C3-H6; formed Si1-O5, Cl2-H6, C3-C4
barrier 223 ± 2 kJ/mol, ΔE -31 ± 2 kJ/mol